Calculated reactions (gas phase, no zero-point energy; relative to separate molecules; from a machine-learned potential, ±0.8 kcal/mol)

CC1C[CH:3]=C1[OH:4].Cl[C:2](C1BO1)=[O:1]>>C[C@H]1C[C@@H:3]([C@@:2](Cl)([C@@H]2BO2)[OH:1])C1=[O:4]
broken O4-H5; formed O1-H5, C2-C3
Ea = 15 kcal/mol, ΔE = -26 kcal/mol

CC1C[CH:3]=[C:4]1O.ClC(=[O:1])[CH:2]1BO1>>C[C@H]1C[CH2:3][C@:4]1(O)[O:1]/C(Cl)=[C:2]1/BO1
broken C2-H5; formed O1-C4, H5-C3
Ea = 41 kcal/mol, ΔE = 4 kcal/mol